Isomers by computed energy, kcal/mol (gas phase, electronic energies; best shapes found; from a machine-learned potential, ±0.7 kcal/mol)

| isomer | energy |
|---|---|
| C=C1C(C)CNOC1(C)C | 0.0 |
| C=C(C)C(=C)C(C)CNO | 12.6 |
| CC(C)=C(C)C(C)CN=O | 17.4 |